Computed reactions, easiest found (gas phase, electronic energies; products apart; closed-shell steps only; ±3 kJ/mol)

C#CCCC(O)(C#N)S(C)(=O)=O

| product | reaction energy (kJ/mol) | barrier (kJ/mol) | kind |
|---|---|---|---|
| C=C1CCC(C#N)(S(C)(=O)=O)O1 | -109 | 233 |  |
| C#CCCC(O)(C#N)S(=C)(=O)O | 198 | 278 | [1,3] hydrogen shift |
| C#CCCC(=O)S(C)(=O)=O.[C-]#[NH+] | 129 | 344 |  |
| C#CCC.CS(=O)(=O)C(=O)C#N | 112 | 403 |  |
| CS(=O)(=O)C1(O)CC=C=CC1=N | 66 | 432 |  |

C#CCCC(=O)/C=C\S

| product | reaction energy (kJ/mol) | barrier (kJ/mol) | kind |
|---|---|---|---|
| C#CCC/C(O)=C/C=S | 0 | 25 | [1,5] hydrogen shift |
| O=C1CC=C=CC(S)C1 | -5 | 440 |  |

N#CC(O)(CF)CCF

| product | reaction energy (kJ/mol) | barrier (kJ/mol) | kind |
|---|---|---|---|
| C=CC(O)(C#N)CF.F | 64 | 275 | loss of hydrogen fluoride |
| O=C(CF)CCF.[C-]#[NH+] | 134 | 279 |  |
| N#C/C(=C/CF)CF.O | 65 | 306 | loss of water |
| C=CF.N=C=C(O)CF | 231 | 324 |  |
| N#C/C(=C/F)CCF.O | 47 | 335 | loss of water |
| CCF.N#CC(=O)CF | 87 | 424 |  |
| CF.N#CC(=O)CCF | 81 | 461 | loss of fluoromethane |